Hydrogen transfer between molecules, calculated barrier (gas phase, electronic energies; relative to separate molecules; closed-shell steps only; from a machine-learned potential)

barrier in kcal/mol
CC(=O)N[SiH3].[CH2-][S+](C)C>>C/C([O-])=N/[SiH3].C[S+](C)C  5.9 ± 0.6
CS.O=C1C=CC(=O)O1>>C=[SH+].[O-]c1ccc(O)o1  58.4 ± 2.1
O=C1C=C(S)C(=O)O1.c1cc[nH]c1>>C1=CC[NH+]=C1.O=C1C=C([S-])C(=O)O1  19.7 ± 0.9
BrC1N=NCN1.CC1(F)NC1=N>>BrC1N=[NH+]CN1.CC1(F)N=C1[NH-]  27.1 ± 0.8
CC1=CC(=O)OC1=O.CS>>CC1=CC(=O)[O+]=C1O.C[S-]  46.9 ± 2.2
CC1=CC(=O)OC1=O.CS>>C=[SH+].Cc1cc(O)oc1[O-]  62.2 ± 2.1